Computed reactions, easiest found (gas phase, electronic energies; reactants and products apart; machine-learned potential)

Start: C#C[C@H]1N[C@]2(OC)OC(=O)[C@H]12

| product | barrier (kcal/mol) | reaction energy (kcal/mol) | kind |
|---|---|---|---|
| C#CC=N.COC(=O)C=C=O | 49.1 ± 2.1 | -1.4 ± 0.8 |  |


Start: CC(O)(O)P.O/N=c1\ccnns1

| product | barrier (kcal/mol) | reaction energy (kcal/mol) | kind |
|---|---|---|---|
| CC(O)(O)P[NH+]1[N-]C=C/C(=N\O)S1 | 30.1 ± 2.2 | 0.9 ± 0.9 | addition |
| CC(O)(O)PC1C/C(=N\O)SN=N1 | 66.0 ± 0.9 | -21.9 ± 0.9 | addition |